Isomers, calculated energies in kJ/mol (electronic energies, gas phase; best shapes found; from a machine-learned potential)

| isomer | energy |
|---|---|
| C[C@H]1NC[C@](F)(Cl)O1 | 0 |
| C=CNCC(O)(F)Cl | 50 ± 2 |
| C=COC(F)(Cl)CN | 93 ± 2 |

---

| isomer | energy |
|---|---|
| N=CCOC(=S)C=O | 0 |
| C=CNC1OSC1=O | 39 ± 2 |
| SO/C=C1\N=CCO1 | 92 ± 2 |
| N=CCO[C-]1C2O[S+]12 | 176 ± 2 |

---

| isomer | energy |
|---|---|
| C[C@H](C#N)[C@](N)(S)CCCO | 0 |
| C[C@H](C#N)[C@]([NH3+])([S-])CCCO | 55 ± 3 |
| C[C@@H]1[C]NS[C@]1(N)CCCO | 173 ± 3 |

---

| isomer | energy |
|---|---|
| CCCN/C(C)=C(/Cl)C(=O)F | 0 |
| CC[C@H]1N[C@@]1(C)[C@@H](Cl)C(=O)F | 71 ± 3 |
| CC[C@H]1N[C@@]1(C)/C(Cl)=C(\O)F | 124 ± 3 |

---

| isomer | energy |
|---|---|
| CCCC(C=N)=S=O | 0 |
| CCC/C([S-])=C/[NH+]=O | 103 ± 2 |
| CCCC1=CNOS1 | 162 ± 2 |

---

| isomer | energy |
|---|---|
| C/C=C(/CCC)C(C)=O | 0 |
| C=C/C(CCC)=C(\C)O | 34 ± 2 |
| C=C(O)/C(=C\C)CCC | 45 ± 2 |
| CCCC1(CC)CC1=O | 98 ± 2 |